Calculated reactions, lowest barriers found (gas phase, electronic energies; reactants and products apart; closed-shell steps only; machine-learned potential)

**CNC[SiH](C)C(C)C**

| product | barrier (kcal/mol) | reaction energy (kcal/mol) |
|---|---|---|
| C.CNC[SiH]=C(C)C | 97.2 ± 0.6 | 48.6 ± 0.6 |

**CC(C)=NC(C)/N=C\N**

| product | barrier (kcal/mol) | reaction energy (kcal/mol) |
|---|---|---|
| C=C(C)/N=C/C.N=CN | 46.4 ± 0.6 | 19.6 ± 0.6 |
| C.CC(C)=N/C=N/C=N | 64.7 ± 0.6 | 17.4 ± 0.6 |
| C=C(C)NC(C)/N=C\N | 66.7 ± 0.7 | 3.3 ± 0.6 |
| N.[C-]#[N+]C(C)N=C(C)C | 86.3 ± 0.6 | 24.7 ± 0.6 |

**C/N=C(/C)CNO**

| product | barrier (kcal/mol) | reaction energy (kcal/mol) |
|---|---|---|
| C/N=C(/C)C=N.O | 59.1 ± 0.5 | -26.4 ± 0.5 |

**C=CC(C)N=O.F[C@]1(Br)S[C@H]1S**

| product | barrier (kcal/mol) | reaction energy (kcal/mol) |
|---|---|---|
| C=C[C@@H](C)N(O)S[C@@H]1S[C@]1(F)Br | 42.1 ± 2.2 | -15.2 ± 0.8 |
| C[C@H](CCS[C@@H]1S[C@]1(F)Br)N=O | 52.1 ± 0.9 | -24.6 ± 0.8 |

**CCCC(C)(Cl)OCN**

| product | barrier (kcal/mol) | reaction energy (kcal/mol) |
|---|---|---|
| C=C(CCC)OCN.Cl | 29.5 ± 0.6 | 18.7 ± 0.6 |
| CC/C=C(/C)OCN.Cl | 36.5 ± 0.6 | 21.0 ± 0.6 |
| CC/C=C(\C)Cl.NCO | 76.6 ± 0.6 | 20.8 ± 0.6 |
| C=C(Cl)CCC.NCO | 78.5 ± 0.6 | 21.5 ± 0.6 |

**Cl[C@H]1CO[C@](Cl)(Br)N=N1**

| product | barrier (kcal/mol) | reaction energy (kcal/mol) |
|---|---|---|
| Br.ClC1=NN=C(Cl)OC1 | 30.1 ± 0.7 | 0.3 ± 0.7 |
| Cl[C@H]1CO[C@]1(Cl)Br.N#N | 34.9 ± 2.1 | -43.6 ± 0.7 |
| ClC[C@@H]1N=N[C@@](Cl)(Br)O1 | 54.9 ± 0.6 | -14.2 ± 0.7 |
| OC/C(Cl)=N\N=C(\Cl)Br | 73.2 ± 0.6 | -5.8 ± 0.7 |